Calculated reactions, lowest barriers found (gas phase, electronic energies; relative to separate molecules; products apart, ions in contact; closed-shell steps only)

product, barrier, reaction energy (kcal/mol)

From C/N=C(\C)C(C)(Cl)CNS
CN[C@@]1(C)SNC[C@]1(C)Cl	32.6 ± 0.7	-10.8 ± 0.7
C=C(CNS)/C(C)=N/C.Cl	52.9 ± 0.7	18.5 ± 0.7  (loss of hydrogen chloride)
C=N/C(C)=C(\C)CNS.Cl	60.5 ± 0.7	22.1 ± 0.7  (loss of hydrogen chloride)
C.C/N=C1\SNCC1(C)Cl	82.6 ± 0.7	-4.6 ± 0.7  (loss of methane)
C/N=C(\C)C(C)Cl.C=NS	105.8 ± 0.7	20.4 ± 0.7
From BrCC1CSO1.CN(S)C#N
C[N+](=S)C#N.OC(C[S-])CBr	27.9 ± 2.1	2.1 ± 2.1
CN(C#N)SSCC(O)CBr	30.0 ± 0.8	-54.4 ± 0.8
From CN1NCCC=C1F
C=C/C(F)=N/C.C=N	38.6 ± 0.6	5.4 ± 0.6  (retro-[4+2] cycloaddition)
C=CC(F)N(C)N=C	75.6 ± 0.6	10.9 ± 0.6
C=C[C-](F)/[N+](C)=N\C	98.3 ± 0.6	34.1 ± 0.6
From CSC(O)/C=C(/C)[SiH3]
C/C([SiH3])=C/C=O.CS	44.9 ± 0.6	11.9 ± 0.6  (loss of methanethiol)
From C=C(/N=C/C)O/N=C(/C)O
C/C=N/C1(C)ON=C(C)O1	37.9 ± 0.7	-16.9 ± 0.7
C=C/N=C/C.CC(=O)N=O	72.0 ± 2.1	37.4 ± 2.1
C/C=N/C1COC(C)=NO1	75.4 ± 0.7	-3.0 ± 0.7
C#C/N=C/C.CC(O)N=O	82.1 ± 0.7	61.1 ± 0.7
C=C=NOC(=C)/N=C/C.O	90.6 ± 0.7	43.2 ± 0.7  (loss of water)
From C[C@@H]1C=N[C@H]1Cl.OC(=S)CBr
C[C@H]1[C@H](Cl)N[C@H]1SC(=O)CBr	-0.8 ± 0.8	-27.7 ± 0.8  (addition)
C[C@H]1[C@H](Cl)N[C@@H]1SC(=O)CBr	0.8 ± 0.8	-27.1 ± 0.8  (addition)
CBr.C[C@@H]1C=N[C@H]1Cl.O=C=S	43.0 ± 0.8	-11.8 ± 0.8  (loss of bromomethane)
O=C(S)CBr.[C-]#[N+]C(Cl)CC	61.1 ± 0.8	-5.8 ± 0.8
From C[C@@H]1C(/C=C(/N)Cl)[C@H]1C
C[C@@H]1C(C=C=N)[C@H]1C.Cl	40.3 ± 0.6	22.6 ± 0.6  (loss of hydrogen chloride)
C[C@@H]1C=C[C@@](N)(Cl)[C@H]1C	57.5 ± 2.1	-26.3 ± 0.6  ([1,3] shift of a group)
CCC(C)C=C=C(N)Cl	61.3 ± 2.1	9.7 ± 0.6
C[C@@H]1C(CC(=N)Cl)[C@H]1C	62.1 ± 0.6	-7.5 ± 0.6  ([1,3] hydrogen shift)
C=C[C@H](C)/C=C/[C@@H](N)Cl	64.8 ± 0.7	-4.1 ± 0.6
C[C@H]1[C@@H]2C[C@@H]([C@H](N)Cl)[C@H]12	108.1 ± 0.7	3.7 ± 0.6
From FC1=C(F)[C@@H]2C[C@H]12
FC1=CCC=C1F	32.6 ± 2.1	-43.9 ± 0.5  (ring opening)
FC1=C[C@@H]2C[C@]12F	35.2 ± 0.5	3.2 ± 0.5  ([1,3] shift of a group)
C=C1C=C(F)C1F	66.7 ± 0.5	-18.9 ± 0.5
From C=NCC(C)C(=O)CONC
CNO/C=C1\OCNCC1C	47.0 ± 0.8	0.6 ± 0.8
C=NCC(C)C(=O)C=O.CN	49.4 ± 0.8	-23.3 ± 0.8  (loss of methylamine)
C=NC/C(C)=C(\O)CONC	55.5 ± 0.8	8.6 ± 0.8
C=N.C=NCC(C)C(=O)CO	59.2 ± 0.8	-20.9 ± 0.8
C=CCN=C.CNOCC=O	88.3 ± 0.8	31.5 ± 0.8
C=NCC(C)=C=O.CNOC	93.0 ± 0.8	30.4 ± 0.8
From C=NC[C@@H](C)[C@@H](O)F
C[C@@H]1CNCO[C@H]1F	47.9 ± 0.6	-5.6 ± 0.6
C=NCC(C)C=O.F	50.2 ± 0.6	15.4 ± 0.6  (loss of hydrogen fluoride)
C=NCCC.O=CF	92.3 ± 0.6	13.7 ± 0.6
From CC1OC(Cl)=C(NO)S1
C[C@@H]1O[C@@H](Cl)/C(=[NH+]\[O-])S1	33.5 ± 0.7	-5.4 ± 0.6  ([1,4] hydrogen shift)
C[C@@H]1O[C@@](O)(Cl)C(=N)S1	38.1 ± 2.1	-56.2 ± 0.6  ([1,3] shift of a group)
C[C@@H]1O[C@@H](Cl)/C(=N/O)S1	56.0 ± 0.6	-21.9 ± 0.6  ([1,3] hydrogen shift)
From CC=C=C(C)C(C)[SiH3]
C=C[SiH3].CC#CCC	56.9 ± 0.6	24.6 ± 0.6
CC#CCC.CC=[SiH2]	65.8 ± 0.6	42.5 ± 0.6
CC1=C[C@@H](C)C[C@H]1[SiH3]	103.2 ± 0.6	-27.9 ± 0.6
CC1=C[C@@H](C)C[C@@H]1[SiH3]	103.7 ± 0.6	-28.6 ± 0.6